Calculated relative energies of isomers, kcal/mol (electronic energies, gas phase; best shapes found; from a machine-learned potential, ±0.7 kcal/mol)

C=C(CF)[C@H]1CC[Si@H](F)O1 < C=C(/C=C/C[SiH](O)F)CF < C[C@@]1(CF)[C@H]2C[Si@H](F)O[C@H]21 < FC[C@H]1C[C@]12CC[Si@H](F)O2 < C/C(=C\CC[Si](=O)F)CF < C=C(CF)CCC[Si](=O)F
0.0, 1.0, 5.4, 5.6, 14.5, 17.0